Calculated reaction path (gas phase, no zero-point energy; from a machine-learned potential, ±0.5 kcal/mol)

CC1(N)N=CN1N → C/C(N)=N\C=N\N (ring opening)

Start (Å)
C -0.698 0.715 1.083
C 0.366 0.560 0.030
N 1.634 0.971 0.501
N -0.007 1.171 -1.274
C -0.216 -0.022 -1.726
N 0.278 -0.813 -0.696
N -0.457 -1.942 -0.284
H -1.675 0.444 0.690
H -0.731 1.754 1.399
H -0.472 0.091 1.950
H 1.877 0.521 1.372
H 2.351 0.785 -0.186
H -0.620 -0.355 -2.673
H -1.244 -1.680 0.301
H 0.155 -2.541 0.251

Saddle point (Å), 6 kcal/mol above the start
C -0.600 0.767 1.131
C 0.472 0.756 0.082
N 1.702 1.127 0.515
N 0.154 1.082 -1.247
C -0.230 -0.123 -1.595
N 0.191 -1.001 -0.668
N -0.616 -2.148 -0.508
H -1.544 0.442 0.706
H -0.721 1.784 1.508
H -0.336 0.114 1.963
H 1.958 0.925 1.464
H 2.442 1.083 -0.162
H -0.786 -0.387 -2.488
H -1.452 -1.932 0.026
H -0.086 -2.832 0.013

Product (Å), -21 kcal/mol from the start
C 0.040 0.587 1.476
C 0.689 1.042 0.202
N 1.536 2.108 0.341
N 0.500 0.583 -0.982
C -0.306 -0.519 -1.215
N -0.336 -1.557 -0.472
N -1.098 -2.623 -0.963
H -0.936 0.157 1.276
H -0.057 1.427 2.163
H 0.643 -0.189 1.943
H 1.917 2.295 1.249
H 2.134 2.294 -0.446
H -0.860 -0.479 -2.155
H -1.897 -2.309 -1.505
H -1.423 -3.159 -0.174

Changing bonds at start, saddle and product (Å; atoms numbered as listed): C2–N6 1.56, 1.93, 2.87